Isomers by computed energy, kcal/mol (gas phase, electronic energies; best shapes found)

| isomer | energy |
|---|---|
| C[NH+]=C=C([O-])C#N | 0.0 |
| [C-]#[N+]C(=C=O)NC | 4.4 ± 0.5 |
| CNC#[N+]C#C[O-] | 20.5 ± 0.5 |
| CNC1=[N+]=C=C1[O-] | 21.8 ± 0.5 |

| isomer | energy |
|---|---|
| C1=C2NCB2CCN1 | 0.0 |
| C=[B-]1CC[NH+]=CC1=N | 6.8 ± 2.1 |
| B1CCNC=C=NC1 | 15.3 ± 0.6 |